Computed reactions, easiest found (electronic energies, gas phase; reactants and products apart; closed-shell steps only; machine-learned potential)

reaction, reaction energy, barrier (kcal/mol)
COC(=O)c1ccccn1 -> C=[O+][C-](O)c1ccccn1 | 59.4 ± 0.7 | 68.7 ± 0.7
COC(=O)c1ccccn1 -> COc1ccccn1.[C-]#[O+] | 14.4 ± 0.7 | 87.4 ± 0.8
COC(=O)c1ccccn1 -> C=O.O[C]c1ccccn1 | 80.2 ± 0.7 | 107.5 ± 0.7
COC(=O)c1ccccn1 -> C=O.O=Cc1ccccn1 | 31.7 ± 0.7 | 122.6 ± 0.8
FB(F)F.FC(F)(F)C1=CCC1 -> FB(F)[C@]1(C(F)(F)F)CC[C@@H]1F | 12.0 ± 0.8 | 34.9 ± 0.8
C/C(C(=O)F)=C(/C#N)C(C)C -> C.C=C(C(=O)F)/C(C#N)=C\C | 20.9 ± 0.8 | 83.2 ± 2.1
C/C(C(=O)F)=C(/C#N)C(C)C -> C[C@H]1C[C@](C)(C(=O)F)[C@H]1C#N | 0.9 ± 0.8 | 85.8 ± 2.1
C=CC=C.CC(=O)C1=CCC1 -> CC(=O)[C@]12CC=CC[C@H]1CC2 | -44.5 ± 0.5 | 18.1 ± 0.4
C=CC=C.CC(=O)C1=CCC1 -> C=C[C@H]1COC(C)=C2CC[C@@H]21 | -21.1 ± 0.5 | 30.2 ± 0.5
C=CC=C.CC(=O)C1=CCC1 -> C=CCCC1(C(C)=O)C=CC1 | -17.6 ± 0.5 | 34.6 ± 0.5
C=CC=C.CC(=O)C1=CCC1 -> C=C[C@H](C)[C@@H]1CC=C1C(C)=O | -23.0 ± 0.4 | 38.4 ± 0.5
C=CC=C.CC(=O)C1=CCC1 -> C=C=CCC1(C(C)=O)CCC1 | -12.4 ± 0.4 | 40.6 ± 0.4
C=CC=C.CC(=O)C1=CCC1 -> C=C=CCC(C)(O)C1=CCC1 | 3.8 ± 0.4 | 48.9 ± 0.4